Computed reactions and their energies (gas phase, no zero-point energy; products apart; closed-shell steps only; ±3 kJ/mol)

reactant: CC1=C[NH:1]C(=[O:2])C1(C)N
product: CC1=C[N:1]=C([OH:2])C1(C)N
bonds: broken N1–H3; formed O2–H3
reaction energy: 56 kJ/mol

reactant: CC1=CNC(=O)[C:1]1([CH3:2])[NH2:3]
product: CC1=CNC(=O)[C:1]1=[CH2:2].[NH3:3]
bonds: broken C1–N3, C2–H4; formed N3–H4
reaction energy: 57 kJ/mol

reactant: CC1([NH2:3])C(=O)N[CH:2]=[C:1]1C
product: C[C@@]12C(=O)N[CH2:2][C@:1]1(C)[NH:3]2
bonds: broken N3–H4; formed C1–N3, C2–H4
reaction energy: 49 kJ/mol

reactant: CC1=C[NH:1][C:2](=O)[C:3]1(C)N
product: CC(/C=[N:1]\[CH:2]=O)=[C:3](/C)N
bonds: broken N1–H4, C2–C3; formed C2–H4
reaction energy: 94 kJ/mol

reactant: C[C@H]1CN[C@@:1](CN)([OH:2])[S:3]1
product: CC(CN[C:1](CN)=[O:2])[SH:3]
bonds: broken C1–S3, O2–H4; formed S3–H4
reaction energy: -35 kJ/mol

reactant: C[C@H]1C[NH:1][C@@:2](CN)([OH:3])S1
product: CC(C[NH2:1])S[C:2](CN)=[O:3]
bonds: broken N1–C2, O3–H4; formed N1–H4
reaction energy: 6 kJ/mol

reactant: C[C@H]1C[NH:1][C@:2](O)(CN)[S:3]1
product: CC(C/[N:1]=[C:2](\O)CN)[SH:3]
bonds: broken N1–H4, C2–S3; formed S3–H4
reaction energy: 36 kJ/mol

reactant: C[C@H]1CN[C@:1](O)([CH2:2]N)[S:3]1
product: CC(CN/[C:1](O)=[CH:2]\N)[SH:3]
bonds: broken C1–S3, C2–H4; formed S3–H4
reaction energy: 78 kJ/mol

reactant: NC[C@@]1(O)NC[C@H:2]([CH3:1])[S:3]1
product: NCC(O)(NC[CH:2]=[CH2:1])[SH:3]
bonds: broken C1–H4, C2–S3; formed S3–H4
reaction energy: 93 kJ/mol

reactant: N[SiH2:1]C[C:2]#[C:3]CO
product: N[SiH:1]1C/[C:2]1=[CH:3]/CO
bonds: broken Si1–H4; formed Si1–C2, C3–H4
reaction energy: 24 kJ/mol

reactant: OC[C:4]#C[CH2:3][SiH2:2][NH2:1]
product: OC[CH:4]=C=[CH2:3].[NH:1]=[SiH2:2]
bonds: broken N1–H5, Si2–C3; formed C4–H5
reaction energy: 229 kJ/mol

reactant: N[SiH2][CH2:1]C#C[CH2:2][OH:3]
product: N[SiH2][CH:1]=C=C=[CH2:2].[OH2:3]
bonds: broken C1–H4, C2–O3; formed O3–H4
reaction energy: 76 kJ/mol

reactant: N[SiH2:1][CH2:2]C#C[CH2:3]O
product: N[SiH3:1].O[CH:3]=C=C=[CH2:2]
bonds: broken Si1–C2, C3–H4; formed Si1–H4
reaction energy: 162 kJ/mol

reactant: N[SiH2]C[C:1]#[C:2]C[OH:3]
product: N[SiH2]C/[CH:1]=[C:2]1\C[O:3]1
bonds: broken O3–H4; formed C1–H4, C2–O3
reaction energy: 38 kJ/mol

reactant: N[SiH2]CC#[C:1][CH2:2][OH:3]
product: N[SiH2]CC#[CH:1].[CH2:2]=[O:3]
bonds: broken C1–C2, O3–H4; formed C1–H4
reaction energy: 84 kJ/mol